Calculated start, saddle point and product (gas phase, electronic energies; from a machine-learned potential, ±0.6 kcal/mol)

O=C1O[C@@](S)(Cl)[C@H]2C=C12 → Cl.O=C1OC(=S)C2C=C12 (loss of hydrogen chloride)

Start (Å)
O -2.55 -0.07 -1.54
C -1.51 -0.05 -0.97
O -1.36 0.55 0.28
C -0.04 0.46 0.81
S 0.34 2.13 1.36
Cl -0.09 -0.71 2.18
C 0.85 -0.05 -0.32
C 0.62 -1.47 -0.71
C -0.17 -0.58 -1.27
H 1.54 1.80 1.85
H 1.69 0.55 -0.63
H 0.72 -2.49 -0.39

Saddle point (Å), 31 kcal/mol above the start
O -2.65 -0.22 -1.51
C -1.57 -0.10 -1.09
O -1.36 0.84 0.08
C -0.11 0.90 0.44
S 0.36 2.01 1.63
Cl 0.70 -1.02 2.28
C 0.77 0.15 -0.50
C 0.57 -1.31 -0.56
C -0.24 -0.60 -1.33
H 1.11 0.93 2.14
H 1.63 0.68 -0.90
H 0.82 -2.21 -0.03

Product (Å), 2 kcal/mol from the start
O -2.58 0.38 -2.08
C -1.64 0.27 -1.37
O -1.50 1.08 -0.21
C -0.31 0.92 0.44
S 0.09 1.83 1.71
Cl 2.88 -0.45 2.31
C 0.50 -0.11 -0.29
C -0.09 -1.47 -0.41
C -0.47 -0.60 -1.32
H 1.96 0.45 2.20
H 1.54 0.10 -0.49
H -0.36 -2.35 0.15

Changing bonds at start, saddle and product (Å; atoms numbered as listed): C4-Cl6 1.80, 2.78, 3.94; S5-H10 1.34, 1.41, 2.38; Cl6-H10 3.01, 1.99, 1.29


C/N=C(\C)C(C)C(C)C → C/C=C(\C)NC.C=CC (loss of propene)

Start (Å)
C 1.72 2.45 -0.91
N 0.52 1.63 -1.00
C 0.58 0.42 -0.60
C 1.84 -0.20 -0.06
C -0.68 -0.41 -0.72
C -0.41 -1.78 -1.32
C -1.46 -0.51 0.61
C -0.67 -1.10 1.77
C -2.04 0.85 1.01
H 2.06 2.56 0.13
H 1.51 3.44 -1.30
H 2.55 2.02 -1.48
H 2.25 0.40 0.75
H 1.68 -1.21 0.30
H 2.61 -0.24 -0.84
H -1.31 0.15 -1.41
H 0.16 -2.43 -0.66
H -1.36 -2.28 -1.54
H 0.14 -1.70 -2.26
H -2.30 -1.18 0.40
H -0.23 -2.07 1.52
H -1.33 -1.25 2.63
H 0.13 -0.43 2.08
H -1.24 1.56 1.21
H -2.65 1.27 0.21
H -2.65 0.76 1.91

Saddle point (Å), 55 kcal/mol above the start
C 1.33 2.45 -0.27
N 0.34 1.51 -0.78
C 0.62 0.20 -0.79
C 1.93 -0.31 -0.28
C -0.50 -0.62 -1.03
C -0.41 -2.11 -1.21
C -1.55 -0.27 0.62
C -0.80 -0.96 1.73
C -1.77 1.12 0.76
H 1.65 2.24 0.75
H 0.90 3.45 -0.30
H 2.20 2.45 -0.92
H 2.06 -0.06 0.78
H 2.01 -1.39 -0.39
H 2.76 0.15 -0.82
H -1.24 -0.15 -1.67
H 0.31 -2.57 -0.54
H -1.38 -2.57 -1.01
H -0.13 -2.37 -2.23
H -2.37 -0.86 0.21
H -0.42 -1.94 1.44
H -1.45 -1.09 2.60
H 0.05 -0.35 2.05
H -0.66 1.60 -0.21
H -2.64 1.56 0.29
H -1.42 1.61 1.66

Product (Å), 24 kcal/mol from the start
C 1.42 1.66 0.31
N 0.71 0.94 -0.74
C 0.96 -0.43 -0.88
C 2.42 -0.79 -0.88
C -0.04 -1.30 -1.08
C 0.07 -2.76 -1.39
C -2.39 0.95 0.95
C -1.57 0.25 1.99
C -2.41 2.27 0.77
H 1.31 1.22 1.30
H 1.05 2.68 0.34
H 2.49 1.71 0.07
H 2.85 -0.66 0.12
H 2.59 -1.81 -1.18
H 2.96 -0.13 -1.56
H -1.05 -0.90 -1.05
H 1.09 -3.12 -1.38
H -0.50 -3.36 -0.67
H -0.35 -2.98 -2.38
H -3.01 0.32 0.32
H -0.84 -0.42 1.52
H -2.20 -0.37 2.63
H -1.04 0.96 2.61
H -0.29 1.12 -0.67
H -3.02 2.72 -0.00
H -1.81 2.93 1.38

Bond lengths, start to saddle to product (Å; atoms in order): C5-C7 1.54, 1.99, 3.84; C9-H24 1.09, 1.55, 2.81; N2-H24 2.83, 1.15, 1.01


CCS/C(=C\Cl)C1CO1 → CCS/C(=C/C=O)CCl

Start (Å)
C -0.49 2.91 -0.53
C -0.24 1.50 -0.04
S -0.07 0.43 -1.50
C 0.26 -1.12 -0.76
C 1.03 -2.05 -1.34
Cl 1.86 -1.79 -2.82
C -0.44 -1.45 0.52
C 0.26 -1.39 1.81
O -0.03 -2.64 1.18
H -0.60 3.59 0.31
H -1.40 2.96 -1.13
H 0.34 3.27 -1.15
H -1.07 1.16 0.58
H 0.68 1.45 0.54
H 1.15 -3.03 -0.91
H -1.51 -1.29 0.51
H 1.31 -1.12 1.82
H -0.31 -1.19 2.71

Saddle point (Å), 54 kcal/mol above the start
C -0.26 3.10 -1.06
C 0.04 1.80 -0.33
S -0.38 0.41 -1.43
C 0.01 -0.96 -0.37
C 1.27 -1.61 -0.45
Cl 2.67 -0.79 -0.97
C -0.88 -1.44 0.54
C -0.35 -2.36 1.58
O -0.91 -3.54 1.67
H 0.01 3.95 -0.44
H -1.32 3.17 -1.30
H 0.30 3.16 -1.99
H -0.55 1.71 0.58
H 1.10 1.73 -0.08
H 1.37 -2.68 -0.48
H -1.93 -1.20 0.51
H 0.77 -2.47 1.27
H -0.22 -1.81 2.53

Product (Å), -26 kcal/mol from the start
C -1.26 2.57 -1.53
C -0.95 1.46 -0.53
S 0.18 0.29 -1.31
C 0.55 -0.83 -0.03
C 1.60 -1.81 -0.46
Cl 3.23 -1.26 0.03
C -0.01 -0.83 1.20
C 0.38 -1.74 2.27
O -0.15 -1.74 3.36
H -1.95 3.28 -1.08
H -1.72 2.17 -2.43
H -0.35 3.10 -1.81
H -1.85 0.94 -0.23
H -0.47 1.86 0.36
H 1.62 -1.91 -1.54
H -0.78 -0.12 1.47
H 1.45 -2.79 -0.01
H 1.21 -2.44 2.05

Bond lengths, start to saddle to product (Å; atoms in order): C7-O9 1.42, 2.38, 2.35; C8-H17 1.08, 1.16, 2.72; C5-H17 3.30, 1.99, 1.08